Calculated barriers (gas phase, electronic energies; closed-shell steps only)

Start: O=C=C1O[C]C=NC1=O

| product | barrier (kJ/mol) | kind |
|---|---|---|
| O=C=C1OC=C=NC1=O | 240 ± 3 | [1,2] hydrogen shift |


Start: C#CC1=C(OCC)CCC1O

| product | barrier (kJ/mol) | kind |
|---|---|---|
| C#C[C@@H]1C(=O)CC[C@H]1O.C=C | 198 ± 2 | loss of ethylene |
| C#C/C(C=O)=C(/CC)OCC | 375 ± 2 |  |


Start: CC(=O)C/C(OO)=[O+]\C(C)(C)C

| product | barrier (kJ/mol) | kind |
|---|---|---|
| C.CC1=[O+]C(C)(C)OC(OO)=C1 | 358 ± 2 | loss of methane |


Start: C=C=C(Br)/C(=N\C)C(C)(C)C

| product | barrier (kJ/mol) | kind |
|---|---|---|
| C=C1C(Br)=C(C(C)(C)C)N1C | 188 ± 3 | ring closure (ring of 4) |
| Br.C=C=C=C(N=C)C(C)(C)C | 203 ± 9 | loss of hydrogen bromide |


Start: Cl[C@@H]1C[C@H]2NO[C@H]2O1

| product | barrier (kJ/mol) | kind |
|---|---|---|
| N=CCC(Cl)OC=O | 158 ± 9 |  |
| O=C[C@H]1C[C@@H](Cl)ON1 | 282 ± 9 |  |
| O[C@@H]1ON[C@@H]1/C=C\Cl | 382 ± 2 |  |


Start: C=C(NC)C(=N)/C(=C/Cl)CC

| product | barrier (kJ/mol) | kind |
|---|---|---|
| CC/C(=C\Cl)C(=N)/C(C)=N\C | 270 ± 3 | [1,3] hydrogen shift |